Calculated reaction energies (gas phase, electronic energies; closed-shell steps only; ±0.6 kcal/mol)

CC1(C)SO[SiH2]C1S

| product | reaction energy (kcal/mol) | kind |
|---|---|---|
| CC(C)(C=S)SO[SiH3] | 22.1 |  |
| CC(C)=C(S)[SiH2]OS | 15.3 |  |
| C=C(C)C(S)[SiH2]OS | 19.7 |  |
| CC1(C)S[Si@@H](O)[C@@H]1S | -37.0 |  |
| CC(C)(S)C1[SH+][SiH]1[O-] | 2.3 |  |
| CC1(C)[SH+][SiH]([O-])C1S | 0.0 |  |